[R]C=CC=O with ammonia (addition): calculated barriers for 7 substituents R (gas phase, no zero-point energy; relative to separate molecules; lowest routes found; from a machine-learned potential, ±0.5 kcal/mol)

R = carboxymethyl: N.O=C/C=C/CC(=O)O → NC(O)/C=C/CC(=O)O

| R | barrier (kcal/mol) | reaction energy (kcal/mol) |
|---|---|---|
| formyl | 32.1 | -9.1 |
| difluoromethyl | 33.2 | -8.7 |
| vinyl | 33.7 | -7.7 |
| H | 34.0 | -7.2 |
| aminomethyl | 34.3 | -6.0 |
| carboxymethyl | 35.0 | -6.5 |
| methyl | 35.0 | -6.0 |